Calculated reactions and barriers (gas phase, no zero-point energy; products apart; ±0.6 kcal/mol)

reactant: Cc1c[n:1][nH:2]c1S
product: Cc1c[nH:1][n:2]c1S
bonds: broken N2–H3; formed N1–H3
reaction energy: 0.1 kcal/mol
barrier: 49.8 kcal/mol

reactant: C[c:1]1cn[nH]c1[SH:2]
product: C[CH:1]1C=NNC1=[S:2]
bonds: broken S2–H3; formed C1–H3
reaction energy: 7.6 kcal/mol
barrier: 52.4 kcal/mol

reactant: Cc1cn[nH:1][c:2]1S
product: CC1=CN=[N:1][CH:2]1S
bonds: broken N1–H3; formed C2–H3
reaction energy: 27.4 kcal/mol
barrier: 56.2 kcal/mol

reactant: Cc1c(S)[nH][n:2][cH:1]1
product: Cc1c(S)[nH][nH+:2][c-:1]1
bonds: broken C1–H3; formed N2–H3
reaction energy: 49.4 kcal/mol
barrier: 81.5 kcal/mol

reactant: CC[CH:1](/C(C)=C\[SH:3])[O:2]C
product: CC/[CH:1]=C(\C)C=[S:3].C[OH:2]
bonds: broken C1–O2, S3–H4; formed O2–H4
reaction energy: 11.9 kcal/mol
barrier: 28.4 kcal/mol

reactant: CC[CH:1](/C(C)=C\[SH:3])[O:2]C
product: CC/[CH:1]=C(/C)C=[S:3].C[OH:2]
bonds: broken C1–O2, S3–H4; formed O2–H4
reaction energy: 13.4 kcal/mol
barrier: 33.4 kcal/mol

reactant: CCC(OC)/[C:1](C)=C\[SH:2]
product: CC[C@@H](OC)[C@@H:1](C)C=[S:2]
bonds: broken S2–H3; formed C1–H3
reaction energy: 3.1 kcal/mol
barrier: 48.9 kcal/mol

reactant: CO[CH:3](/C(C)=[CH:4]\S)[CH2:2][CH3:1]
product: CO/[CH:3]=C(\C)[CH2:4]S.[CH2:1]=[CH2:2]
bonds: broken C1–H5, C2–C3; formed C4–H5
reaction energy: 28.2 kcal/mol
barrier: 62.1 kcal/mol

reactant: CCC(O[CH3:1])/[C:2](C)=[CH:3]\S
product: CC[C@H]1O[CH2:1][C@:2]1(C)[CH2:3]S
bonds: broken C1–H4; formed C1–C2, C3–H4
reaction energy: 0.5 kcal/mol
barrier: 96.0 kcal/mol

reactant: C/C=C1\CC[C:1]([F:2])([CH2:3]C)O1
product: C/C=C1\CC/[C:1](=[CH:3]\C)O1.[FH:2]
bonds: broken C1–F2, C3–H4; formed F2–H4
reaction energy: 21.8 kcal/mol
barrier: 52.0 kcal/mol

reactant: C/[CH:1]=C1\CC[C:2](F)([CH2:3]C)[O:4]1
product: C[CH2:1]C(CC/[C:2](F)=[CH:3]/C)=[O:4]
bonds: broken C2–O4, C3–H5; formed C1–H5
reaction energy: 7.7 kcal/mol
barrier: 65.9 kcal/mol

reactant: C/[CH:1]=C1\CC[C:2](F)([CH2:3]C)[O:4]1
product: C[CH2:1]C(CC/[C:2](F)=[CH:3]\C)=[O:4]
bonds: broken C2–O4, C3–H5; formed C1–H5
reaction energy: 8.9 kcal/mol
barrier: 67.6 kcal/mol

reactant: C/C=C1\CC[C:1](F)([CH2:2]C)[O:3]1
product: C/C=C(\CC/[C:1](F)=[CH:2]/C)[OH:3]
bonds: broken C1–O3, C2–H4; formed O3–H4
reaction energy: 19.8 kcal/mol
barrier: 74.6 kcal/mol

reactant: CCC1(F)CC/[C:2](=[CH:1]\C)[O:3]1
product: CCC(F)(CC[C:2]#[C:1]C)[OH:3]
bonds: broken C1–H4, C2–O3; formed O3–H4
reaction energy: 24.0 kcal/mol
barrier: 87.6 kcal/mol